Calculated reactions and barriers (gas phase, electronic energies; reactants and products apart; closed-shell steps only; from a machine-learned potential)

CCC[O:1][N:2](CN)[S:3]CC>>CCC[O:1]/[S:3](CC)=[N:2]\CN
broken O1-N2; formed O1-S3
activation energy 170 ± 3 kJ/mol   reaction energy -29 ± 3 kJ/mol

CCC[O:1][N:2](SCC)[CH2:3]N>>CCC[OH:1].CCS/[N:2]=[CH:3]/N
broken O1-N2, C3-H4; formed O1-H4
activation energy 204 ± 9 kJ/mol   reaction energy -113 ± 3 kJ/mol

CCCO[N:1](SCC)[CH2:2][NH2:3]>>CCCO[NH:1]SCC.[CH2:2]=[NH:3]
broken N1-C2, N3-H4; formed N1-H4
activation energy 271 ± 3 kJ/mol   reaction energy 100 ± 3 kJ/mol

CCC[O:1][N:2](CN)[S:3][CH2:4]C>>CCC[O:1][CH2:4]C.NC[N:2]=[S:3]
broken O1-N2, S3-C4; formed O1-C4
activation energy 333 ± 3 kJ/mol   reaction energy 24 ± 9 kJ/mol

* * *

C/N=C(\[OH:1])[N:2](C)N>>C/N=C(\[O-:1])[NH+:2](C)N
broken O1-H3; formed N2-H3
activation energy 135 ± 2 kJ/mol   reaction energy 34 ± 2 kJ/mol

C/[N:1]=C(\O)[N:2](N)[CH3:3]>>C[N:1](/C(O)=[N:2]/N)[CH3:3]
broken N2-C3; formed N1-C3
activation energy 323 ± 2 kJ/mol   reaction energy -28 ± 2 kJ/mol

C/N=C(\O)[N:1]([CH3:2])[NH2:3]>>C/N=C(\O)[N:1]=[CH2:2].[NH3:3]
broken N1-N3, C2-H4; formed N3-H4
activation energy 326 ± 2 kJ/mol   reaction energy -24 ± 2 kJ/mol

* * *

C[CH:1](C#[C:2]C=O)[NH:3][NH2:4]>>C[CH:1]=C=[CH:2]C=O.[NH:3]=[NH:4]
broken C1-N3, N4-H5; formed C2-H5
activation energy 214 ± 2 kJ/mol   reaction energy 48 ± 2 kJ/mol

C[CH:1](C#CC=O)[NH:2][NH2:3]>>C[C:1](C#CC=O)=[NH:2].[NH3:3]
broken C1-H4, N2-N3; formed N3-H4
activation energy 245 ± 2 kJ/mol   reaction energy -58 ± 2 kJ/mol

C[CH:1](C#CC=[O:2])NN>>C[C:1](=C=C=C[OH:2])NN
broken C1-H3; formed O2-H3
activation energy 265 ± 2 kJ/mol   reaction energy 34 ± 2 kJ/mol

NNC([CH3:1])[C:2]#CC=[O:3]>>NNC1[CH2:1][C:2]1=C=C[OH:3]
broken C1-H4; formed C1-C2, O3-H4
activation energy 322 ± 2 kJ/mol   reaction energy 110 ± 2 kJ/mol

* * *

CN1C[C@H:1]2N[C@@:2]12F>>CN1C[CH:1]=[NH+][C-:2]1F
broken C1-C2
activation energy 148 ± 2 kJ/mol   reaction energy 60 ± 2 kJ/mol

C[N:1]1C[C@H]2[NH:2][C@:3]21F>>C[NH:1]CC1[N:2]=[C:3]1F
broken N1-C3, N2-H4; formed N1-H4
activation energy 228 ± 2 kJ/mol   reaction energy 4 ± 2 kJ/mol

CN1C[C@H:1]2[NH:2][C@@:3]12[F:4]>>CN1C[CH:1]([F:4])[C:3]1=[NH:2]
broken C1-N2, C3-F4; formed C1-F4
activation energy 275 ± 9 kJ/mol   reaction energy -122 ± 2 kJ/mol

* * *

CO[C:2](OC)([NH:1]C)[O:3]C>>CO[C:2](OC)=[N:1]C.C[OH:3]
broken N1-H4, C2-O3; formed O3-H4
activation energy 186 ± 3 kJ/mol   reaction energy 46 ± 3 kJ/mol

CO[C:2](OC)([NH:1]C)[O:3][CH3:4]>>CO[C:2](OC)=[O:3].C[NH:1][CH3:4]
broken N1-C2, O3-C4; formed N1-C4
activation energy 280 ± 3 kJ/mol   reaction energy -45 ± 3 kJ/mol

CN[C:1](OC)([O:2][CH3:3])[O:4]C>>CN[C:1](OC)=[O:2].C[O:4][CH3:3]
broken C1-O4, O2-C3; formed C3-O4
activation energy 311 ± 3 kJ/mol   reaction energy -49 ± 3 kJ/mol

CN[C:1](OC)([O:2][CH3:3])[O:4][CH3:5]>>CN[C:1](OC)=[O:2].[CH4:3].[O:4]=[CH2:5]
broken C1-O4, O2-C3, C5-H6; formed C3-H6
activation energy 376 ± 3 kJ/mol   reaction energy -34 ± 3 kJ/mol

CO[C:3](OC)([NH:2][CH3:1])[O:4]C>>CO[C:3](OC)=[NH:2].C[O:4][CH3:1]
broken C1-N2, C3-O4; formed C1-O4
activation energy 395 ± 3 kJ/mol   reaction energy 53 ± 3 kJ/mol

* * *

CC12C(F)=C1[NH:1]2.ClC1=NCO[C:2]1>>C[C@@]12C(F)=C1[N:1]2[C@H:2]1OCN=C1Cl
broken N1-H3; formed N1-C2, H3-C2
activation energy 42 ± 4 kJ/mol   reaction energy -223 ± 4 kJ/mol